Loss of methanethiol, calculated reaction energy and barrier (gas phase, no zero-point energy; products apart; closed-shell steps only; from a machine-learned potential)

reaction energy, barrier in eV
CSC(O[SiH3])/C(C)=C\N → C/C(C=N)=C\O[SiH3].CS: +0.81 ± 0.03, 1.54 ± 0.03
CSC1(O)CCCO1 → CS.O=C1CCCO1: -0.02 ± 0.03, 1.62 ± 0.02
CSC=C=C(O)Cl → C#CC(=O)Cl.CS: +0.51 ± 0.02, 1.62 ± 0.02
CN(C)[C@@]1(CS)NC[C@H]1Br → CN(C)C1=NCC1Br.CS: +0.32 ± 0.03, 2.84 ± 0.03
C=CN(C)CC(C)CSC → C=CN(C)CC(=C)C.CS: +0.89 ± 0.03, 3.16 ± 0.03
CC(C)=C(C(C)CS)N(C)S → C=CC(=C(C)C)N(C)S.CS: +1.02 ± 0.03, 3.32 ± 0.09